Loss of hydrogen chloride: 10 computed examples (electronic energies, gas phase; products apart; closed-shell steps only; ±3 kJ/mol)

(barrier, reaction energy; kJ/mol)
C#C/C(O)=C/C(Cl)C=S → C#CC(=O)/C=C/C=S.Cl: 82, 23
C[C@H](Cl)[C@H]1[C@@H](N)C1(Cl)Cl → CC(Cl)/C=C(/Cl)C=N.Cl: 125, 9
ClCC1=CCC[SiH2]O1 → C=C1C=CC[SiH2]O1.Cl: 234, 56
CSC(=O)CCCl → Cl.O=C1CCCS1: 364, -5
C[C@H](Cl)[C@H]1[C@@H](N)C1(Cl)Cl → C=C[C@H]1[C@@H](N)C1(Cl)Cl.Cl: 217, 92
O=C(CCCl)SCc1ccco1 → C=CC(=O)SCc1ccco1.Cl: 253, 75
CC(=O)SCCCl → C=CSC(C)=O.Cl: 261, 82
CN(C)CSC(=O)CCCl → C=CC(=O)SCN(C)C.Cl: 269, 85
O=C(CC1CO1)SCCCl → C=CSC(=O)CC1CO1.Cl: 265, 82
C[C@@H](Cl)C[C@H](C)S → C/C=C/C(C)S.Cl: 232, 79